Calculated reaction path (gas phase, electronic energies; ±0.7 kcal/mol)

CC1CN(C)C(=O)C1=N → CC1=C(N)C(=O)N(C)C1 ([1,3] hydrogen shift)

Start (Å)
C 1.16 -1.80 -0.82
C 0.46 -0.48 -1.12
C -0.96 -0.41 -0.52
N -0.84 0.49 0.62
C -1.94 0.75 1.51
C 0.32 1.19 0.67
O 0.64 2.06 1.45
C 1.18 0.66 -0.46
N 2.32 1.10 -0.77
H 2.19 -1.77 -1.16
H 0.64 -2.63 -1.31
H 1.16 -1.99 0.26
H 0.43 -0.32 -2.20
H -1.69 -0.02 -1.23
H -1.31 -1.39 -0.18
H -2.26 -0.18 1.99
H -1.61 1.46 2.26
H -2.79 1.16 0.96
H 2.56 1.86 -0.12

Saddle point (Å), 78.7 kcal/mol above the start
C 1.13 -1.87 -0.84
C 0.43 -0.53 -0.96
C -0.99 -0.48 -0.40
N -0.89 0.47 0.72
C -2.03 0.84 1.51
C 0.30 1.14 0.80
O 0.62 1.99 1.61
C 1.06 0.60 -0.36
N 1.99 1.09 -1.14
H 2.20 -1.77 -1.02
H 0.73 -2.58 -1.57
H 0.98 -2.31 0.16
H 1.44 0.16 -1.93
H -1.73 -0.11 -1.12
H -1.33 -1.45 -0.03
H -2.42 -0.02 2.04
H -1.71 1.59 2.23
H -2.82 1.26 0.88
H 2.72 1.69 -0.76

Product (Å), -4.4 kcal/mol from the start
C 0.79 -1.78 -1.61
C 0.37 -0.70 -0.68
C -0.99 -0.67 -0.03
N -0.97 0.54 0.75
C -2.05 0.98 1.59
C 0.22 1.19 0.65
O 0.56 2.22 1.21
C 1.05 0.39 -0.29
N 2.30 0.87 -0.63
H 1.75 -1.55 -2.07
H 0.06 -1.91 -2.41
H 0.88 -2.74 -1.10
H 3.01 0.18 -0.81
H -1.79 -0.66 -0.76
H -1.15 -1.54 0.62
H -2.27 0.25 2.36
H -1.74 1.92 2.05
H -2.95 1.16 1.00
H 2.61 1.59 0.01

Bond lengths, start to saddle to product (Å; atoms in order): C2-H13 1.09, 1.56, 2.78; N9-H13 2.77, 1.34, 1.00


C/C=C(\O)C(=N)/C(C)=C/O → C/C=C(\O)C(=N)C(C)C=O ([1,3] hydrogen shift)

Start (Å)
C 3.30 -0.11 0.49
C 2.05 0.47 -0.07
C 0.90 -0.18 -0.29
O 0.67 -1.49 0.01
C -0.30 0.48 -0.88
N -0.22 1.28 -1.88
C -1.60 0.16 -0.27
C -1.71 -0.19 1.19
C -2.68 0.19 -1.07
O -3.95 -0.06 -0.67
H 4.10 -0.10 -0.25
H 3.65 0.46 1.36
H 3.19 -1.15 0.82
H 2.06 1.52 -0.33
H 1.45 -1.86 0.43
H 0.74 1.31 -2.21
H -0.81 0.11 1.73
H -2.54 0.34 1.66
H -1.84 -1.26 1.35
H -2.62 0.44 -2.11
H -3.96 -0.25 0.27

Saddle point (Å), 63.7 kcal/mol above the start
C 3.18 0.28 0.83
C 1.90 0.68 0.16
C 0.91 -0.15 -0.20
O 0.91 -1.50 -0.01
C -0.33 0.34 -0.86
N -0.29 1.02 -1.95
C -1.64 0.10 -0.25
C -1.84 -0.96 0.83
C -2.74 0.30 -1.16
O -3.67 0.95 -0.60
H 4.01 0.31 0.13
H 3.41 0.96 1.65
H 3.14 -0.72 1.25
H 1.74 1.73 -0.05
H 1.73 -1.75 0.42
H 0.66 1.10 -2.29
H -1.19 -0.75 1.68
H -2.86 -0.95 1.19
H -1.60 -1.96 0.48
H -2.84 -0.01 -2.20
H -2.74 1.06 0.24

Product (Å), -4.4 kcal/mol from the start
C 3.13 1.04 0.78
C 1.88 0.93 -0.03
C 0.88 0.06 0.19
O 0.82 -0.83 1.23
C -0.32 -0.00 -0.67
N -0.29 0.14 -1.94
C -1.66 -0.22 0.00
C -2.03 -1.71 -0.06
C -2.71 0.58 -0.73
O -3.22 1.57 -0.28
H 3.96 1.34 0.15
H 3.03 1.80 1.56
H 3.42 0.10 1.26
H 1.74 1.62 -0.85
H 1.56 -0.67 1.83
H 0.67 0.23 -2.26
H -1.31 -2.30 0.51
H -3.02 -1.87 0.35
H -2.02 -2.04 -1.09
H -3.00 0.20 -1.72
H -1.63 0.13 1.03

Bond lengths, start to saddle to product (Å; atoms in order): O10-H21 0.96, 1.25, 2.52; C7-H21 2.45, 1.54, 1.09


CC1(Cl)C(=O)CC/C1=C\N → CC1=C(C(N)Cl)CCC1=O ([1,3] shift of a group)

Start (Å)
C -2.19 -0.63 -0.10
C -0.99 0.21 -0.46
Cl -1.54 1.96 -0.65
C -0.39 -0.09 -1.83
O -0.96 -0.66 -2.72
C 1.06 0.38 -1.84
C 1.43 0.60 -0.36
C 0.20 0.18 0.42
C 0.19 -0.24 1.69
N 1.32 -0.36 2.50
H -2.65 -0.28 0.82
H -2.93 -0.57 -0.91
H -1.89 -1.67 0.01
H 1.67 -0.38 -2.33
H 1.12 1.29 -2.43
H 2.29 -0.00 -0.08
H 1.68 1.64 -0.17
H -0.73 -0.57 2.15
H 1.14 -0.37 3.48
H 2.10 0.23 2.25

Saddle point (Å), 23.5 kcal/mol above the start
C -2.12 -0.97 -0.16
C -0.73 -0.56 -0.44
Cl -1.12 2.27 -0.28
C -0.24 -0.46 -1.85
O -0.85 -0.85 -2.81
C 1.16 0.13 -1.82
C 1.51 0.28 -0.34
C 0.29 -0.22 0.39
C 0.04 0.06 1.74
N 0.90 0.70 2.50
H -2.29 -1.22 0.89
H -2.77 -0.14 -0.44
H -2.37 -1.83 -0.79
H 1.84 -0.52 -2.37
H 1.12 1.09 -2.32
H 2.41 -0.28 -0.07
H 1.66 1.33 -0.10
H -0.90 -0.22 2.20
H 0.64 1.00 3.42
H 1.73 1.09 2.10

Product (Å), -7.0 kcal/mol from the start
C -2.14 -1.00 -0.25
C -0.78 -0.49 -0.57
Cl -0.73 2.34 1.57
C -0.18 -0.66 -1.91
O -0.69 -1.25 -2.84
C 1.18 0.03 -1.93
C 1.37 0.55 -0.50
C 0.09 0.18 0.21
C -0.14 0.57 1.62
N 0.99 0.38 2.44
H -2.24 -1.30 0.79
H -2.89 -0.24 -0.46
H -2.36 -1.86 -0.89
H 1.94 -0.69 -2.23
H 1.16 0.82 -2.67
H 2.23 0.09 -0.01
H 1.52 1.63 -0.47
H -0.99 0.05 2.05
H 0.80 0.63 3.40
H 1.79 0.92 2.12

Bond lengths, start to saddle to product (Å; atoms in order): C2-Cl3 1.85, 2.86, 3.55; Cl3-C9 3.65, 3.21, 1.86